Calculated reactions, lowest barriers found (electronic energies, gas phase; products apart; closed-shell steps only; from a machine-learned potential)

O=C1C=COC(=O)C1F

| product | reaction energy (kJ/mol) | barrier (kJ/mol) | kind |
|---|---|---|---|
| O=C=CC=O.O=C=CF | 225 ± 3 | 223 ± 3 | retro-[4+2] cycloaddition |
| O=C=C(F)C(=O)/C=C\O | 93 ± 3 | 253 ± 3 |  |
| O=C/C=C1/OC(=O)C1F | 81 ± 3 | 257 ± 3 | [1,5] shift of a group |
| O=C=C(F)C(=O)CC=O | 113 ± 3 | 268 ± 3 |  |
| O=C[C@@H]1C(=O)[C@H]1F.[C-]#[O+] | 197 ± 3 | 290 ± 3 | loss of carbon monoxide |
| O=c1occc(O)c1F | -25 ± 3 | 297 ± 3 | [1,3] hydrogen shift |
| O=C1OC=C=C(O)C1F | 203 ± 3 | 309 ± 3 | [1,3] hydrogen shift |
| O=c1ccoc(O)c1F | 15 ± 3 | 325 ± 3 | [1,3] hydrogen shift |
| O=C=CC1OC(=CF)O1 | 219 ± 3 | 347 ± 3 | [3,3] sigmatropic shift |

---

CC#CC#CC(C)[C-]1C2O[S+]12

| product | reaction energy (kJ/mol) | barrier (kJ/mol) | kind |
|---|---|---|---|
| CC#CC#CC(C)C(=S)C=O | -114 ± 3 | 101 ± 9 |  |
| CC#CC1=CC(C)=C2SOC12 | -61 ± 3 | 273 ± 3 |  |
| C=C=C=C=CC(C)[C-]1C2O[S+]12 | 42 ± 3 | 343 ± 3 | [1,5] hydrogen shift |
| CC=C=C=C1CC1[C-]1C2O[S+]12 | 71 ± 3 | 371 ± 3 |  |

---

C=NC(O)/N=C(\N)CC

| product | reaction energy (kJ/mol) | barrier (kJ/mol) | kind |
|---|---|---|---|
| C=NC(O)N=C=N.CC | 108 ± 3 | 419 ± 3 | loss of ethane |